Easiest reactions found, calculated (gas phase, electronic energies)

Start: CN(C)CC1(C)CN1C
1. [CH2-]/[N+](C)=C(/C)CN(C)C; activation energy 185 ± 3 kJ/mol   reaction energy 92 ± 3 kJ/mol
2. C/N=C\C(C)CN(C)C; activation energy 270 ± 3 kJ/mol   reaction energy -51 ± 3 kJ/mol
3. CN(C)CC1(C)[CH-][NH+]1C; activation energy 277 ± 3 kJ/mol   reaction energy 199 ± 3 kJ/mol
4. C=NC(C)(C)CN(C)C; activation energy 300 ± 9 kJ/mol   reaction energy -57 ± 3 kJ/mol